Calculated relative energies of isomers, kcal/mol (gas phase, no zero-point energy; best shapes found; machine-learned potential, ±2 kcal/mol)

isomer,energy
CC1(S)CSSNC1=O,0.0
CC1(S)CS[SH+]N=C1[O-],33.3
CC(S)(CS)C(=O)N=S,41.3